Addition: 10 computed examples (electronic energies, gas phase; relative to separate molecules; closed-shell steps only; ±0.7 kcal/mol)

barrier, reaction energy in kcal/mol
CC(=N)C1CCC1.CCO → CCOC(C)(N)C1CCC1: 37.5, -13.2
CCC=N.c1c[nH]cn1 → N=CCCC1N=CCN1: 75.2, 5.0
C=P.COCC(C)=N → C=PC(C)(N)COC: 36.5, -18.3
CC#CC(C)=N.[SiH4] → CC(=N)/C=C(\C)[SiH3]: 56.4, -38.9
CC(=O)O.N#CCCC=N → CC(=O)OC(N)CCC#N: 8.7, -16.4
O/C=C(/O)CCl.SCSC1=CC1 → O=C(CCl)C(O)C1(SCS)CC1: 15.2, -62.0
N=C(O)C(=O)S.SCC1=C(Br)NO1 → N=C(O[C@@]1(CS)ON[C@@H]1Br)C(=O)S: 31.6, -23.8
N.N=CC[N+](=O)[O-] → NC(N)C[N+](=O)[O-]: 39.0, -16.9
N=CCC(F)(F)F.NO → NC(CC(F)(F)F)NO: 39.8, -19.5
C#CCC(C)=N.c1cc[nH]c1 → CC(=N)C=C=CC1CC=CN1: 39.8, -4.7